Computed reactions and their energies (gas phase, no zero-point energy; products apart; closed-shell steps only; ±3 kJ/mol)

FC(F)/C=N\CC1CO1
1. OC/C=C/N=C\C(F)F; ΔE -53 kJ/mol
2. CC(=O)C/N=C\C(F)F; ΔE -115 kJ/mol
3. F.F/C=C/N=C/C1CO1; ΔE +50 kJ/mol
4. F.F/C=C\N=C\C1CO1; ΔE +55 kJ/mol
5. F.FC=C=NCC1CO1; ΔE +130 kJ/mol
6. C1CO1.C=NC=C(F)F; ΔE +120 kJ/mol

OB(O)C/N=C/c1ccco1
1. OB1CNC(c2ccco2)O1; ΔE +19 kJ/mol
2. OB(O)CN1C=C2C=CC1O2; ΔE +328 kJ/mol
3. OB(O)CN=C=C1C=CCO1; ΔE +153 kJ/mol
4. OB(O)CN/C=C1\C=C=CO1; ΔE +278 kJ/mol

C=CC/N=C\SC
1. C.C=C/C=N/C=S; ΔE +54 kJ/mol
2. C=CC/N=C(/C)S; ΔE -24 kJ/mol
3. C#C.C=NCSC; ΔE +187 kJ/mol
4. CCC1CN1C=S; ΔE +19 kJ/mol
5. C1=CCN=C1.CS; ΔE +1 kJ/mol